Computed reactions, easiest found (gas phase, no zero-point energy; products apart; closed-shell steps only; ±0.6 kcal/mol)

**CN/C=C(\N)C(C)O**
* CC=O.CN/C=C\N, activation energy 65.6 kcal/mol, energy change +17.7 kcal/mol
* C.CN/C=C(\N)C=O, activation energy 85.5 kcal/mol, energy change +1.8 kcal/mol